Easiest reactions found, calculated (gas phase, no zero-point energy; relative to separate molecules; machine-learned potential, ±0.8 kcal/mol)

reaction, barrier, reaction energy (kcal/mol)
C=C(C)CF.Oc1ccccc1>>CC(C)(CF)C1C=CC=CC1=O,34.1,-4.2
C=C(C)CF.Oc1ccccc1>>C[C@@H](CF)C[C@H]1C=CC=CC1=O,37.8,-5.2
C=C(C)CF.Oc1ccccc1>>C[C@@]1(CF)C[C@H]2C=C[C@@H]1C=C2O,39.9,+3.0